Calculated relative energies of isomers, eV (gas phase, electronic energies; best shapes found; ±0.02 eV)

| isomer | energy |
|---|---|
| CC1=CSCO1 | 0.00 |
| CC1=COCS1 | 0.10 |
| C=C1CSCO1 | 0.13 |
| C=C1COCS1 | 0.24 |
| C1O[C@H]2C[C@H]2S1 | 0.72 |
| S=CCC1CO1 | 1.12 |
| OCSC1C=C1 | 2.08 |
| SCOC1C=C1 | 2.29 |

| isomer | energy |
|---|---|
| C[C@H]1C[C@@](Cl)(Br)NCO1 | 0.00 |
| C[C@@H]1OCN[C@]1(Cl)CBr | 0.12 |
| C=N[C@](Cl)(Br)C[C@H](C)O | 0.54 |

| isomer | energy |
|---|---|
| CC1=C(CO)OBC1 | 0.00 |
| BOC(C=O)=C(C)C | 0.69 |
| BO/C(=C/O)C(=C)C | 1.22 |

| isomer | energy |
|---|---|
| CC(=O)CSC=O | 0.00 |
| CC(C=O)SC=O | 0.23 |
| C=CC(O)SC=O | 0.67 |
| CC(C=O)OC=S | 0.71 |
| C[C@H]1O[C@H]1SC=O | 1.19 |